Easiest computed reactions found for O=C1C=C(C2CO2)C(=O)O1, by partner (electronic energies, gas phase; relative to separate molecules; ±0.8 kcal/mol)

- formonitrile oxide → O=C1OC(=O)[C@@]2([C@@H]3CO3)C=NO[C@@H]12 (barrier 12.2 kcal/mol, reaction energy -36.1 kcal/mol)
- 1,3-butadiene → O=C1C=C([C@@H]2CO2)[C@]2(CC=CCO2)O1 (barrier 30.4 kcal/mol, reaction energy -16.9 kcal/mol)
- hydrogen sulfide → O=C1O[C@@](O)(S)C=C1[C@@H]1CO1 (barrier 36.4 kcal/mol, reaction energy -1.1 kcal/mol)
- hydrazine → NNC(=O)/C=C(\C(=O)O)C1CO1 (barrier 22.0 kcal/mol, reaction energy -16.1 kcal/mol)
- hydrogen chloride → O=C1C=C([C@@H]2CO2)[C@@](O)(Cl)O1 (barrier 25.6 kcal/mol, reaction energy 0.7 kcal/mol)
- hydroxyborane → O=C1C=C([C@@H]2CO2)[C@@H](OBO)O1 (barrier 19.3 kcal/mol, reaction energy -43.0 kcal/mol)